[1,3] hydrogen shift: 22 computed examples (gas phase, electronic energies; closed-shell steps only)

(barrier, reaction energy; kcal/mol)
CC(=O)C(C)CC=S>>CC(=O)C(C)/C=C/S  61.2 ± 0.6  2.3 ± 0.6
CC1NC(F)=C=CO1>>CC1N=C(F)C=CO1  73.2 ± 0.6  -51.0 ± 0.6
CCCC(=N)C(C)F>>CCC/C(N)=C(/C)F  68.9 ± 0.6  4.5 ± 0.6
CC1=CC(F)SC(S)=C1C>>CC1=CC(F)[SH+]C([S-])=C1C  46.3 ± 0.7  39.1 ± 0.7
CO[C@]12CCC(=O)[C@H](C1)O2>>CO[C@]12CC=C(O)[C@H](C1)O2  76.1 ± 0.4  15.2 ± 0.4
CC(=O)OC(Cl)Cl>>C=C(O)OC(Cl)Cl  76.4 ± 0.5  26.9 ± 0.5
C=CC(=C)/C(C)=C(/C)C([SiH3])S>>C=CC(=C)C(=C)[C@H](C)[C@H]([SiH3])S  83.2 ± 0.8  6.2 ± 0.8
C/C(CON1CC1)=C(\O)C#N>>CC(CON1CC1)C(=O)C#N  68.9 ± 0.8  -5.2 ± 0.8
C=C(N)[SiH2]C>>[CH-]=C([NH3+])[SiH2]C  70.0 ± 0.3  64.3 ± 0.4
CO/N=C(\N)CCl>>CON/C(N)=C/Cl  62.9 ± 0.5  19.4 ± 0.5
CC1=NCC(=O)C1>>CC1=NC=C(O)C1  77.5 ± 0.5  10.8 ± 0.5
C#C/N=C(\Br)CN>>C#CN/C(Br)=C/N  70.1 ± 0.5  6.1 ± 0.5
C=C(N)[SiH2]C>>C=C([NH3+])[SiH-]C  67.7 ± 0.3  59.8 ± 0.4
C=C(N)[SiH2]C>>C/[SiH]=C(/C)N  66.6 ± 0.4  21.4 ± 0.3
C/C(O)=C(/N)PO>>CC(O)/C(N)=P/O  48.6 ± 0.5  -0.5 ± 0.5
C=C(C)C(F)CCN=O>>C=C(C)C(F)C/C=N/O  62.6 ± 0.6  -15.9 ± 0.6
NC1(F)CSBC(=O)C1>>NC1(F)C=C(O)BSC1  66.8 ± 0.7  3.5 ± 0.6
COC(C)/C=N/CS>>CO/C(C)=C/NCS  72.0 ± 0.6  3.1 ± 0.6
C=C(NC)[SiH2]NN>>C/N=C(/C)[SiH2]NN  64.1 ± 0.5  2.4 ± 0.5
CC(=S)[C@H](C=O)[C@H](C)F>>C=C(S)[C@H](C=O)[C@H](C)F  62.3 ± 0.7  4.4 ± 0.6
CSSC(=N)O>>CSSC(N)=O  35.3 ± 0.4  -13.9 ± 0.4
CN1[C@@H](C(=O)F)[C@H]1N>>CN1/C(=C(/O)F)C1N  81.7 ± 0.6  36.4 ± 0.6